Lowest calculated barriers found (gas phase, no zero-point energy; products apart)

From FC1CN=C2CN21

| product | barrier (kcal/mol) | reaction energy (kcal/mol) | kind |
|---|---|---|---|
| [C-]#[N+]CC(F)N=C | 11 ± 1 | -26 ± 1 |  |
| C1=CN2CC2=N1.F | 54 ± 1 | 17 ± 1 | loss of hydrogen fluoride |

From C=C(Cl)C(C)C(O)=C=N

| product | barrier (kcal/mol) | reaction energy (kcal/mol) | kind |
|---|---|---|---|
| C=C(Cl)C(C)C([O-])=C=[NH2+] | 39 ± 1 | 9 ± 1 | [1,4] hydrogen shift |
| C[C@@H]1C(=O)C(=N)C[C@@H]1Cl | 60 ± 2 | -43 ± 1 |  |
| C[C@@H]1C(=O)C(=N)C[C@H]1Cl | 60 ± 2 | -45 ± 1 |  |
| C=C(Cl)[C@@H](C)[C@@]1(O)C=N1 | 66 ± 1 | 6 ± 1 |  |
| C#CC(C)C(O)=C=N.Cl | 67 ± 1 | 32 ± 1 | loss of hydrogen chloride |